Calculated relative energies of isomers, kJ/mol (electronic energies, gas phase; best shapes found)

| isomer | energy |
|---|---|
| C=CCCc1cccc(CC(C)=O)c1 | 0 |
| C=C1CCC2=C[C@H](CC(C)=O)C=C[C@@H]12 | 78 ± 3 |
| C=CCC1C=CC(CC(C)=O)=CC1=C | 124 ± 3 |

---

| isomer | energy |
|---|---|
| C#CCc1cccc(CC)c1 | 0 |
| CCC1=C[C@]23C=C[C@H]1C=C2C3 | 220 ± 2 |
| CC[C@@]12C=C[C@@H]3[C@@]45C[C@@]34[C@@H]1[C@@H]25 | 263 ± 2 |

---

| isomer | energy |
|---|---|
| CC[C@H]1C(=O)C=NC[C@@H]1C | 0 |
| CO[C@]12C=NC[C@H](C)[C@H]1C2 | 125 ± 3 |
| C=N/C=C(\C/C=C/C)OC | 166 ± 3 |

---

| isomer | energy |
|---|---|
| O/C=C1\C=CCCC1 | 0 |
| OCC1=CC=CCC1 | 18 ± 1 |
| OCC1=CCCC=C1 | 21 ± 1 |
| OCC1C=CC=CC1 | 26 ± 1 |
| C1=CC2(CCC1)CO2 | 63 ± 1 |
| OCC1=CC[C@H]2C[C@@H]12 | 70 ± 1 |
| OC[C@H]1C=C[C@H]2C[C@H]21 | 78 ± 1 |

---

| isomer | energy |
|---|---|
| CC1=NC[C@H](C)[C@@H]1S | 0 |
| C[C@H]1CN[C@@]2(C)S[C@@H]12 | 14 ± 2 |
| C=C1NC[C@H](C)[C@@H]1S | 31 ± 2 |
| C/C=C/N/C(C)=C/S | 84 ± 2 |
| C=CCN/C(C)=C/S | 104 ± 2 |

---

| isomer | energy |
|---|---|
| CC/C=N/CC(C)/C=C\N | 0 |
| CC/C=N/CC(C)/C=C/N | 8 ± 3 |
| C=N[C@H](CC)[C@@H](N)/C=C\C | 30 ± 3 |
| C=N[C@H](CC)[C@H]1N[C@H]1CC | 75 ± 3 |

---

| isomer | energy |
|---|---|
| C=C(N)C(=C)F | 0 |
| CC1(F)CC1=N | 97 ± 2 |
| C=C(F)C[C]N | 152 ± 2 |
| N[C@@]12C[C@@]1(F)C2 | 172 ± 2 |

---

| isomer | energy |
|---|---|
| C/C=C/[C@H](C=O)[C@@H](O)[SiH3] | 0 |
| CC[C@H]1O[C@@H]([SiH3])[C@H]1C=O | 38 ± 3 |
| C/C=C/[C@@H]1[C@@H](O)O[C@H]1[SiH3] | 47 ± 3 |

---

| isomer | energy |
|---|---|
| FCC[C@]12CCC[C@H]1P2 | 0 |
| FCCC1=C(P)CCC1 | 12 ± 3 |
| C=C(P)/C(=C\C)CCF | 85 ± 3 |
| CCCC(=C=P)CCF | 111 ± 3 |

---

| isomer | energy |
|---|---|
| COCN1CO[C@H](C)[C@H]1N | 0 |
| CON1CO[C@H](C)[C@@H](N)C1 | 104 ± 3 |
| C=CC(N)CN(CO)OC | 160 ± 3 |